Calculated relative energies of isomers, kJ/mol (electronic energies, gas phase; best shapes found; from a machine-learned potential)

isomer,energy
COC(N)CC(N)=O,0
COC(C)C(=N)ON,231 ± 2
CO/C(C)=C(\N)ON,289 ± 2
CO[C@H]1C[C@]1(N)NO,319 ± 2
CO[C@H]1C[C@]1(N)ON,337 ± 2

---

isomer,energy
C=C(C)O[SiH2]OCF,0
CC(=O)C[SiH2]OCF,49 ± 2
C/C(O)=C/[SiH2]OCF,80 ± 2
C=C(O)C[SiH2]OCF,105 ± 2

---

isomer,energy
N=C1CNSSC1,0
N=C/C(N)=C\SS,13 ± 2
NC1=CSSNC1,15 ± 2
CNSSC=C=N,107 ± 2
NC(C=S)CN=S,180 ± 9

---

isomer,energy
C/C=N/C1=CCCC1O,0
C=C[C@H]1N[C@@H](C)OC1=C,38 ± 3
C=CC(/N=C/C)C(=C)O,68 ± 3
C=CN1[C@H](C)[C@H]1C(=C)O,121 ± 3
C=C[C@H]1N2[C@@H](C)C[C@]12O,138 ± 3

---

isomer,energy
CCC[SiH](O)Cl,0
CCCO[SiH2]Cl,86 ± 2
OCCC[SiH2]Cl,195 ± 2

---

isomer,energy
CO/N=C/c1ccccc1,0
C/[N+]([O-])=C\c1ccccc1,25 ± 3
CN(O)[C]c1ccccc1,133 ± 3
C=[N+](O)[CH-]c1ccccc1,147 ± 3
CN1O[C@H]2C=CC=C3[C@H]2[C@@H]31,300 ± 3

---

isomer,energy
N#C[Si@H]1OC[C@H](O)O1,0
N#C[SiH](O)OCC=O,7 ± 2
N#CC(=O)CO[SiH2]O,72 ± 2
N#CC1(O)CO[SiH2]O1,75 ± 2
N#C[SiH2]OCC(=O)O,86 ± 2
N#C[SiH2]OC=C(O)O,199 ± 2

---

isomer,energy
CC(=O)N[Si@H]1OCO[C@H](C)O1,0
CC(=O)N[SiH2]OCOC(C)=O,99 ± 3
CC(=O)OCO[SiH](N)C(C)=O,154 ± 3

---

isomer,energy
CC(Br)CCC#N,0
CCC(Br)CC#N,8 ± 2
N=C1CCC(Br)C1,14 ± 2
NC1=CCC(Br)C1,22 ± 2
C=C(N)CC(=C)Br,98 ± 2
N[C@]12C[C@@H](Br)[C@H]1C2,153 ± 2

---

isomer,energy
CCO[SiH2]Cl,0
CC(Cl)O[SiH3],153 ± 1
[SiH3]OCCCl,177 ± 1